Calculated reactions and barriers (electronic energies, gas phase; products apart; closed-shell steps only; from a machine-learned potential)

C[C@@H:1]([NH:2]N)[C@@H:3](C=[O:4])CO → C/[CH:1]=[N:2]/N.OC/[CH:3]=C\[OH:4] (fragmentation): broken C1–C3, N2–H5; formed O4–H5; barrier 174 ± 3 kJ/mol, reaction energy +86 ± 3 kJ/mol

C[C@H]([C@H](CO)[CH:2]=[O:3])[NH:1]N → C[C@@H]1[C@H](CO)[C@H:2]([OH:3])[N:1]1N (rearrangement): broken N1–H4; formed N1–C2, O3–H4; barrier 191 ± 3 kJ/mol, reaction energy +33 ± 3 kJ/mol

NN[C@H:2]([CH3:1])[C@@H:3](C=[O:4])CO → NN[CH:2]=[CH2:1].OC/[CH:3]=C/[OH:4] (fragmentation): broken C1–H5, C2–C3; formed O4–H5; barrier 212 ± 3 kJ/mol, reaction energy +133 ± 3 kJ/mol

C[C@H:1]([C@@H](C=O)CO)[NH:2][NH2:3] → C[C:1](C(C=O)CO)=[NH:2].[NH3:3] (loss of ammonia): broken C1–H4, N2–N3; formed N3–H4; barrier 321 ± 3 kJ/mol, reaction energy -44 ± 3 kJ/mol

C[C@@H](NN)[C@@H:1](C=O)[CH2:2][OH:3] → CC(NN)[CH2:1]C=O.[CH2:2]=[O:3] (loss of formaldehyde): broken C1–C2, O3–H4; formed C1–H4; barrier 410 ± 3 kJ/mol, reaction energy +94 ± 3 kJ/mol

C/[CH:1]=C/[O:2][CH:3]=C=[O:4] → C[CH:1](C=[O:2])[O:4]C#[CH:3] ([3,3] sigmatropic shift): broken O2–C3; formed C1–O4; barrier 197 ± 1 kJ/mol, reaction energy +52 ± 1 kJ/mol

C/[CH:1]=[CH:2]/[O:3]C=[C:4]=O → C[C:1]#[CH:2].O=[CH:4]C=[O:3] (fragmentation): broken C1–H5, C2–O3; formed C4–H5; barrier 260 ± 1 kJ/mol, reaction energy +57 ± 1 kJ/mol

C/C=[CH:1]/[O:2][CH:3]=C=[O:4] → C(#[CH:3])[OH:4].CC=[C:1]=[O:2] (fragmentation): broken C1–H5, O2–C3; formed O4–H5; barrier 328 ± 1 kJ/mol, reaction energy +114 ± 1 kJ/mol